[1,3] hydrogen shift: 6 computed examples (gas phase, electronic energies; closed-shell steps only; machine-learned potential)

barrier in kJ/mol
- C[C@H]1CC(=O)[C@](N)(C=C=N)S1 → C[C@H]1C=C(O)[C@](N)(C=C=N)S1: 313 ± 3
- CCC(=O)C1=CC1(C)C=S → C/C=C(\O)C1=CC1(C)C=S: 305 ± 3
- CCC(C)(O)/C=C/O → CCC(C)(O)CC=O: 264 ± 1
- C=CC(=O)N(C)OC → C=C=C(O)N(C)OC: 295 ± 2
- CC/C(=C\F)NC → CC/C(CF)=N\C: 244 ± 2
- NC(=O)/C=C/c1ccccc1 → N=C(O)/C=C/c1ccccc1: 194 ± 3